Computed reactions and their energies (electronic energies, gas phase; relative to separate molecules; ±0.6 kcal/mol)

Reactions of C=C1NC1NC.NC([SiH3])=C=S
* C/N=C/C(=N)C/C(S)=C(/N)[SiH3], reaction energy -61.2 kcal/mol
* CN[C@H]1N[C@]1(C)NC([SiH3])=C=S, reaction energy -33.1 kcal/mol

* * *

Reactions of FC1=C(Cl)[C@H]2C[C@H]2CC1
* C=CC/C=C(/Cl)C(=C)F, reaction energy 16.3 kcal/mol
* F[C@@]12CC[C@@H](C=C1Cl)C2, reaction energy -10.8 kcal/mol
* CC1C=C(Cl)C(F)=CC1, reaction energy -6.9 kcal/mol
* C=CC/C=C(\Cl)C(=C)F, reaction energy 13.0 kcal/mol
* FC1CCC=CC=C1Cl, reaction energy -6.6 kcal/mol
* FC1CC=CCC=C1Cl, reaction energy -1.6 kcal/mol
* FC1=CCCCC=C1Cl, reaction energy -3.9 kcal/mol